Isomers, calculated energies in eV (gas phase, no zero-point energy; best shapes found; ±0.03 eV)

N#CCC(O)/C([O-])=C/CN  0.00
N#CCC([O-])C(=O)CCN  0.18
N#CC/C(O)=C(\[O-])CCN  0.37
N#C[CH-]C(O)C(=O)CCN  0.78

CSc1[nH]c(C)cc1O  0.00
CSC1NC(C)=CC1=O  0.07
CSC1=C([O-])CC(C)=[NH+]1  1.06
CSC1O/C1=C/C(C)=N  2.13
CSC1NC(C)=C=C1O  2.46